Isomers by computed energy, eV (electronic energies, gas phase; best shapes found; machine-learned potential, ±0.03 eV)

CCN/N=C(C)\C(N)=C/O < CCN/N=C(/C)C(=N)CO < CCNNC1(C)OCC1=N
0.00, 0.10, 0.76

---

CC([O-])(O)COC(F)(F)F < CC(O)(O)[CH-]OC(F)(F)F < [CH2-]C(O)(O)COC(F)(F)F
0.00, 1.06, 1.45

---

C/N=C1\C[C@@H](C)C[C@H]1C < C=C(C)C(C)CC(C)=N < C[C@@H]1C[C@]2(C)C[C@@]1(C)N2 < CC1=NC(C)(C(C)C)C1
0.00, 0.45, 0.49, 0.60

---

C=C(O)[C@@H]1CB[C@H]1C < B[C@@H]1[C@@H](C)[C@@H]1C(=C)O < BCC(C=C)C(=C)O < B=C(C)C(C)C(=C)O
0.00, 0.20, 0.24, 0.94

---

CCC(O)/C(S)=N\O < CC[C@@H](O)[C@H](S)N=O < CC[C@@H](O)[C@H]([S-])[NH+]=O
0.00, 0.69, 1.16

---

C=NC=C=CC/C(N)=N\O < CN1C=C1/C=C/C(N)=N\O < CN1C=C1/C=C/C(=N)NO < CN1C=C1C/C=C(/N)N=O
0.00, 1.48, 1.78, 2.41